Loss of formaldehyde, calculated (gas phase, no zero-point energy; products apart, ions in contact; closed-shell steps only; from a machine-learned potential)

(reaction energy; kcal/mol)
COCN(C#[O+])C(C)(C)C | C=O.C=[N+](C=O)C(C)(C)C | 6.0 ± 0.7
CCC=C=NCOC | C=N/C=C\CC.C=O | 4.5 ± 0.6
CS(=O)CC(=O)OCCl | C=O.CS(=O)CC(=O)Cl | 24.1 ± 0.6
C=CC=C=C(C)N(P)CO | C=CC=C=C(C)NP.C=O | 19.7 ± 0.7
NCCC(=O)OCN | C=O.NCCC(N)=O | 16.4 ± 0.6
OCCc1ccc(-c2ccco2)o1 | C=C1CC=C(c2ccco2)O1.C=O | 36.6 ± 0.5
OCCc1ccc(Br)o1 | C=C1CC=C(Br)O1.C=O | 36.3 ± 0.6
NC1=C[C@H](CO)[Si@@H](S)CO1 | C=O.N[C@H]1C=C[Si@@H](S)CO1 | 22.3 ± 0.7
C#Cc1ccc(CCO)o1 | C#CC1=CCC(=C)O1.C=O | 38.1 ± 0.4
COC(P)(C=N)CN | C=O.N/C=C(/P)CN | 8.0 ± 0.6
COCc1ccc(C(=O)OC)o1 | C=C1CC=C(C(=O)OC)O1.C=O | 26.1 ± 0.5
COC[O+](C)COCC(F)(F)F | C=O.C[O+](C)COCC(F)(F)F | 9.1 ± 0.8
COC1NCON1P | C=O.COC(=N)NP | -29.6 ± 0.6
C#CCCOC(=O)CB(O)O | C=C=CC(=O)CB(O)O.C=O | 30.8 ± 0.8
COC(=O)Cc1ccccc1 | C=O.O=CCc1ccccc1 | 35.5 ± 0.5
CP(C)c1ccc(CCO)o1 | C=O.Cc1ccc(P(C)C)o1 | 19.0 ± 0.8
COCOC(=O)CCCO | C=O.CCC(=O)OCOC | 18.1 ± 0.4
CC(=O)OCC(=O)OCCCO | C=O.CCOC(=O)COC(C)=O | 18.1 ± 0.5
O=C(CS)OCC1CCC1 | C=O.O=C(CS)C1CCC1 | 29.9 ± 0.7
O=C(CS)OCCCO | C=O.CCOC(=O)CS | 18.1 ± 0.6
COC(=O)CF | C=O.O[C]CF | 82.1 ± 0.4
COP(=O)(OC)OCC(=O)OCCl | C=O.CO[PH](=O)OCC(=O)OCCl | 47.0 ± 0.9
COC(=O)CO | C=O.O[C]CO | 85.7 ± 0.2
COc1ccc(COC(=O)CS)cc1 | C=O.O=C(CS)OCc1ccccc1 | 13.6 ± 1.0
COC(=O)COC(=O)CCN | C=O.NCCC(=O)OC[C]O | 86.1 ± 0.8